Computed reactions and their energies (electronic energies, gas phase; relative to separate molecules; machine-learned potential, ±0.03 eV)

{
 "reactant": "C/C=N\\C1=CC1.N=C=C=CF",
 "reactions_ev": [
  {
   "product": "C[C@H]1N=C2C[C@H]2N[C]/C1=C\\F",
   "reaction_energy": -1.36,
   "type": "[4+3] cycloaddition"
  },
  {
   "product": "C/C=N\\[C@H]1C[C@@H]1C(=N)C#CF",
   "reaction_energy": -1.89,
   "type": "addition"
  },
  {
   "product": "C/C=N\\[C@]12C[C@H]1C(=N)/C2=C\\F",
   "reaction_energy": -2.79,
   "type": "[2+2] cycloaddition"
  }
 ]
}